Isomers, calculated energies in eV (electronic energies, gas phase; best shapes found; ±0.02 eV)

S=c1cccc[nH]1 < Sc1ccccn1 < S=C1CC=CC=N1
0.00, 0.04, 1.22